Computed reactions and their energies (gas phase, electronic energies; relative to separate molecules; products apart, ions in contact; closed-shell steps only)

Start: C/C=C(/S)C1CCCC1
  CCC(=S)C1CCCC1   reaction energy -16 ± 3 kJ/mol  ([1,3] hydrogen shift)
  C[C@@H]1S[C@@H]1C1CCCC1   reaction energy -17 ± 3 kJ/mol
  C=C/C(S)=C/CCCC   reaction energy 47 ± 3 kJ/mol
  C=C/C(S)=C\CCCC   reaction energy 55 ± 3 kJ/mol

Start: [O-]NCCc1ccccc1
  ONC[CH-]c1ccccc1   reaction energy 6 ± 3 kJ/mol  ([1,4] hydrogen shift)
  [O-][NH+]1CCC2=C[CH-]C=CC21   reaction energy 94 ± 3 kJ/mol  (ring closure (ring of 5))
  N=CCc1ccccc1.[OH-]   reaction energy -155 ± 3 kJ/mol  (loss of hydroxide)
  O[N-]CCc1ccccc1   reaction energy 58 ± 3 kJ/mol  ([1,2] hydrogen shift)
  [O-][NH2+]C[CH-]c1ccccc1   reaction energy 46 ± 3 kJ/mol  ([1,3] hydrogen shift)
  C1NO1.[CH2-]c1ccccc1   reaction energy 126 ± 3 kJ/mol

Start: [O-]NCOC(F)(F)F
  C1NO1.[O-]C(F)(F)F   reaction energy -135 ± 2 kJ/mol
  C=NO.[O-]C(F)(F)F   reaction energy -186 ± 2 kJ/mol

Start: [O-]NCCO
  [O-]CCNO   reaction energy -10 ± 1 kJ/mol  ([1,5] hydrogen shift)
  N=CCO.[OH-]   reaction energy -91 ± 1 kJ/mol  (loss of hydroxide)
  OCC[N-]O   reaction energy 62 ± 2 kJ/mol  ([1,2] hydrogen shift)

Start: COC1(F)CC1=S
  C=C(OC)C(F)=S   reaction energy -109 ± 2 kJ/mol
  COC1=CC1=S.F   reaction energy 39 ± 2 kJ/mol  (loss of hydrogen fluoride)
  C=C(F)C(=S)OC   reaction energy -133 ± 2 kJ/mol
  CO/C(F)=C\C=S   reaction energy -110 ± 2 kJ/mol
  COC1(F)C=C1S   reaction energy 18 ± 2 kJ/mol
  C=O.FC1=C(S)C1   reaction energy 140 ± 2 kJ/mol  (loss of formaldehyde)

Start: COCCN[O-]
  CO[CH-]CNO   reaction energy 72 ± 2 kJ/mol  ([1,4] hydrogen shift)
  C1CON1.C[O-]   reaction energy 85 ± 2 kJ/mol  (loss of methoxide)
  COCC[N-]O   reaction energy 49 ± 2 kJ/mol  ([1,2] hydrogen shift)
  COCC=N.[OH-]   reaction energy -157 ± 2 kJ/mol  (loss of hydroxide)
  COCCO[NH-]   reaction energy 83 ± 2 kJ/mol  ([1,2] shift of a group)

Start: N#CC(=O)C1OC1=O
  N#CC(=O)C=O.[C-]#[O+]   reaction energy -48 ± 2 kJ/mol  (retro-[2+1] cycloaddition)
  N#Cc1coc(=O)o1   reaction energy -140 ± 2 kJ/mol  ([1,3] shift of a group)
  N#C/C(O)=C1\OC1=O   reaction energy 67 ± 2 kJ/mol  ([1,3] hydrogen shift)

Start: C#Cc1ccns1.C[Si](C)(O)N=S
  C[Si](C)(O)/N=S1C=C\1c1ccns1   reaction energy -77 ± 9 kJ/mol  ([2+1] cycloaddition)
  C[Si](C)(O)N([S-])C=C=C1C=CN=[S+]1   reaction energy -46 ± 9 kJ/mol  (addition)
  C#CC1(O[Si](C)(C)N=S)CC=NS1   reaction energy 57 ± 9 kJ/mol  (addition)

Start: CCC=C=[O+]C(C)(C)C
  CC(C)(C)/[O+]=C/C1CC1   reaction energy -71 ± 2 kJ/mol
  CCCC1=[O+]C(C)(C)C1   reaction energy -107 ± 2 kJ/mol
  C#C[OH+]C(C)(C)C.C=C   reaction energy 221 ± 2 kJ/mol  (loss of ethylene)
  CC(C)(C)[OH+]C1=CCC1   reaction energy 34 ± 2 kJ/mol
  CC1C=C1[OH+]C(C)(C)C   reaction energy 167 ± 2 kJ/mol

Start: C=NC1=NC2CN2C1
  C=NC1C=NCC=N1   reaction energy -45 ± 2 kJ/mol
  C=NC1CN=CC=N1   reaction energy -42 ± 2 kJ/mol
  C=NC1=NC2[CH-][NH+]2C1   reaction energy 207 ± 2 kJ/mol  ([1,2] hydrogen shift)

Start: CC(C)=N[C@@H]1C[C@H]1Cl
  C=CC(Cl)N=C(C)C   reaction energy -26 ± 2 kJ/mol
  CC(C)=N/C=C/CCl   reaction energy -40 ± 2 kJ/mol
  CC1(C)N=CCC1Cl   reaction energy -112 ± 2 kJ/mol  ([1,3] shift of a group)
  CC1(C)CC(Cl)C=N1   reaction energy -111 ± 2 kJ/mol  ([1,3] shift of a group)
  C=C(C)/N=C/CCCl   reaction energy -32 ± 2 kJ/mol
  C=C(C)N[C@@H]1C[C@H]1Cl   reaction energy 14 ± 2 kJ/mol  ([1,3] hydrogen shift)
  C=C(C)/N=C/C(C)Cl   reaction energy -39 ± 2 kJ/mol
  CC(C)=NC1=CC1.Cl   reaction energy 169 ± 2 kJ/mol  (loss of hydrogen chloride)

Start: CCC#CC#CSC
  CCC#CC1=C(C)S1   reaction energy 47 ± 2 kJ/mol
  C/C=C\C#C[C]SC   reaction energy 95 ± 2 kJ/mol  ([1,2] hydrogen shift)
  C#CC#CSC.C=C   reaction energy 130 ± 2 kJ/mol  (loss of ethylene)